Computed reactions and their energies (gas phase, no zero-point energy; products apart; from a machine-learned potential, ±4 kJ/mol)

reaction, reaction energy (kJ/mol)
COc1ccc(C(C)N=[N+]=[N-])cc1>>C/C=C1/C=CC(OC)=CC1N=[N+]=[N-],+113
COc1ccc(C(C)N=[N+]=[N-])cc1>>COc1ccc(C(C)=N)cc1.N#N,-235
COc1ccc(C(C)N=[N+]=[N-])cc1>>C/N=C/c1ccc(OC)cc1.N#N,-203
COc1ccc(C(C)N=[N+]=[N-])cc1>>COC1=C[C@@H]2N3N=N[C@H](C)[C@@]23C=C1,+146
COc1ccc(C(C)N=[N+]=[N-])cc1>>C/N=N\N=C/c1ccc(OC)cc1,+69